Calculated relative energies of isomers, kJ/mol (gas phase, no zero-point energy; best shapes found; from a machine-learned potential)

isomer,energy
O=c1[nH][nH]c(Cl)c1F,0
O=C1N[C@]2(Cl)N[C@]12F,108 ± 2
O=C(F)C(Cl)=C1NN1,120 ± 2
N=C(NCl)C(F)=C=O,146 ± 2
O=C(Cl)C(F)=C1NN1,167 ± 2
O=C=C(F)C1(Cl)NN1,216 ± 2

isomer,energy
CC(C)C1NCSC1=C=S,0
C=NC(C(=S)C=S)C(C)C,56 ± 3
C=NC(C(S)=C=S)C(C)C,69 ± 3
C[C@H]1C[C@@H]([S-])C2=[S+]CN[C@@H]21,101 ± 9
CC(C)=CNCSC#CS,120 ± 3

isomer,energy
CC1CBCNOC1,0
BC/C(C)=C/CNO,73 ± 2
BC[C@H](C)[C@H]1CNO1,124 ± 2

isomer,energy
CCC(CC)=C1[SiH2]S1,0
CCC1=C([SiH3])SC1C,49 ± 2
C=C/C(CC)=C(/[SiH3])S,61 ± 2
C/C=C(/CC)C([SiH3])=S,67 ± 2
C/C=C(/CC)C(=[SiH2])S,144 ± 2